Calculated reaction path (electronic energies, gas phase; ±0.5 kcal/mol)

C=C/C(C)=C/[SiH2]O → CC1=CCC1[SiH2]O (ring closure (ring of 4))

17
reactant, positions in Å
C -2.15 0.55 1.79
C -0.88 0.15 1.77
C -0.09 -0.15 0.56
C 0.96 -1.20 0.74
C -0.31 0.49 -0.61
Si 0.61 0.17 -2.19
O 2.22 0.48 -2.06
H -2.71 0.67 0.87
H -2.66 0.75 2.71
H -0.37 -0.01 2.72
H 1.69 -0.87 1.49
H 0.52 -2.13 1.12
H 1.50 -1.42 -0.18
H -1.07 1.26 -0.61
H -0.01 1.02 -3.23
H 0.54 -1.24 -2.61
H 2.47 1.31 -1.65

17
transition state, 43 kcal/mol above the reactant
C -2.02 0.30 0.98
C -0.97 -0.27 1.75
C 0.12 -0.30 0.93
C 1.35 -1.15 0.99
C -0.17 0.65 -0.12
Si 0.21 0.39 -1.92
O 1.79 0.65 -2.31
H -2.33 -0.20 0.07
H -2.77 0.98 1.39
H -1.05 -0.57 2.79
H 2.22 -0.57 1.28
H 1.23 -1.98 1.69
H 1.56 -1.56 0.00
H -0.37 1.66 0.21
H -0.68 1.28 -2.70
H -0.02 -1.01 -2.29
H 2.15 1.52 -2.13

17
product, 7 kcal/mol relative to the reactant
C -1.73 0.32 0.61
C -0.97 -0.66 1.48
C 0.24 -0.31 1.00
C 1.64 -0.73 1.27
C -0.32 0.70 0.01
Si -0.17 0.26 -1.78
O 1.39 0.21 -2.32
H -2.44 -0.12 -0.09
H -2.21 1.14 1.13
H -1.30 -1.38 2.21
H 2.24 0.12 1.60
H 1.67 -1.50 2.03
H 2.10 -1.12 0.36
H -0.03 1.74 0.21
H -0.96 1.21 -2.59
H -0.69 -1.11 -1.96
H 1.81 1.05 -2.52

Changing bonds at start, saddle and product (Å; atoms numbered as listed): C1–C5 3.02, 2.17, 1.57


O=CSCC#CCl → C=C=CCl.O=C=S

10
reactant, positions in Å
O -2.82 -0.04 -1.24
C -1.70 -0.02 -0.79
S -0.29 -0.21 -1.83
C 1.15 -0.11 -0.69
C 0.84 0.09 0.71
C 0.62 0.25 1.89
Cl 0.32 0.47 3.48
H -1.47 0.11 0.27
H 1.77 0.71 -1.05
H 1.70 -1.04 -0.82

10
transition state, 36 kcal/mol above the reactant
O -2.76 0.05 -0.52
C -1.59 -0.00 -0.64
S -0.38 -0.20 -1.77
C 1.38 -0.11 -0.65
C 1.14 0.07 0.72
C 0.06 0.20 1.39
Cl -0.50 0.43 2.96
H -0.88 0.13 0.56
H 1.86 0.71 -1.17
H 1.79 -1.08 -0.93

10
product, -23 kcal/mol relative to the reactant
O -3.56 0.01 -1.08
C -2.57 -0.10 -1.68
S -1.24 -0.26 -2.47
C 2.12 -0.07 -0.13
C 1.07 0.07 0.64
C 0.02 0.21 1.40
Cl 0.15 0.43 3.12
H -0.99 0.19 1.03
H 2.59 0.79 -0.58
H 2.53 -1.05 -0.34

Changing bonds at start, saddle and product (Å; atoms numbered as listed): C2–H8 1.10, 1.39, 3.15; S3–C4 1.83, 2.09, 4.09; C6–H8 2.65, 1.26, 1.08


CC(C)(C)[SH+]CB(O)O → CC(C)C[SH+]CB(O)O

23
reactant, positions in Å
C 0.79 -0.92 -1.47
S 0.75 0.78 -0.90
B 1.62 -1.87 -0.49
O 1.36 -3.19 -0.63
O 2.49 -1.26 0.34
H 1.32 -0.88 -2.42
H -0.22 -1.28 -1.67
H 0.12 1.33 -1.95
H 1.87 -3.80 -0.11
H 3.04 -1.82 0.89
C -0.73 2.44 0.55
C -0.66 0.93 0.29
C -0.27 0.17 1.55
C -1.95 0.41 -0.32
H -0.97 3.00 -0.35
H -1.52 2.62 1.28
H 0.20 2.82 0.97
H -0.23 -0.91 1.37
H 0.69 0.50 1.94
H -1.03 0.35 2.30
H -2.76 0.60 0.39
H -2.19 0.92 -1.25
H -1.92 -0.67 -0.49

23
transition state, 45 kcal/mol above the reactant
C 1.01 -0.68 -1.94
S 1.30 1.09 -1.63
B 1.82 -1.58 -0.92
O 2.11 -2.83 -1.33
O 2.12 -1.04 0.30
H 1.32 -0.91 -2.95
H -0.06 -0.91 -1.87
H 0.64 1.56 -2.70
H 2.57 -3.41 -0.72
H 2.68 -1.58 0.86
C -0.44 1.95 0.38
C -1.16 0.89 0.94
C -0.57 0.07 2.04
C -2.42 0.41 0.30
H -0.87 2.53 -0.42
H -1.34 2.09 1.38
H 0.49 2.27 0.83
H -0.15 -0.82 1.58
H 0.24 0.59 2.55
H -1.33 -0.24 2.75
H -3.18 0.18 1.04
H -2.82 1.13 -0.42
H -2.18 -0.51 -0.23

23
product, 5 kcal/mol relative to the reactant
C 0.90 -0.81 -1.38
S 0.74 0.97 -1.45
B 1.99 -1.28 -0.31
O 2.09 -2.60 -0.16
O 2.68 -0.28 0.30
H 1.24 -1.09 -2.38
H -0.07 -1.27 -1.22
H -0.39 1.06 -2.17
H 2.75 -2.94 0.45
H 3.38 -0.55 0.90
C 0.08 1.58 0.13
C -1.20 0.95 0.69
C -0.95 -0.34 1.47
C -2.30 0.80 -0.35
H -0.07 2.63 -0.10
H -1.53 1.70 1.42
H 0.93 1.50 0.81
H -0.66 -1.17 0.82
H -0.18 -0.21 2.22
H -1.86 -0.64 1.98
H -3.23 0.54 0.13
H -2.46 1.72 -0.91
H -2.08 0.00 -1.06

Bond lengths, start to saddle to product (Å; atoms in order): S2–C12 1.85, 3.56, 2.89; C11–H16 1.09, 1.35, 2.06; S2–C11 2.65, 2.79, 1.81; C12–H16 2.13, 1.29, 1.09